Isomers by computed energy, eV (gas phase, no zero-point energy; best shapes found; ±0.03 eV)

isomer,energy
CC[C@@H](Br)[C@H](N)[C@H](F)C(C)=S,0.00
CC[C@@]1(Br)[C@H](N)[C@H](F)[C@]1(C)S,0.21
CC[C@](Br)(C(C)=S)[C@H](N)CF,0.25

isomer,energy
CN(/C=C/S(C)=O)CCl,0.00
CSO/C=C/N(C)CCl,0.27
[CH2-][S+](O)/C=C/N(C)CCl,1.30
CN1C(Cl)C1[CH-][S+](C)O,1.78